Calculated relative energies of isomers, kcal/mol (gas phase, electronic energies; best shapes found)

CC1=CN2CN=CC2P1C < C/C=C/N1C=N/C(=P/C)C1 < C=N[C@]12CN=C[C@@]1(C)P2C < CC1=CN2CN=C(C2)P1C < CP1[C@]2(C)CN3C=N[C@@]12C3
0.0, 10.8 ± 0.7, 17.4 ± 0.7, 36.0 ± 0.7, 50.8 ± 0.7

C/N=C(\C)C(N)F < CNC(C)(F)C=N < CN/C(C)=C(\N)F
0.0, 0.3 ± 0.5, 6.1 ± 0.5

CC1(C)CCC(O)O1 < CC(C)(O)CCC=O < CC(C)(O)C/C=C\O < CC(C)(O)C/C=C/O
0.0, 7.4 ± 0.3, 13.0 ± 0.3, 16.9 ± 0.3

C[C@]1(O)CCP[C@H]1C=O < CC1(O)CCP/C1=C\O < CCPC(C=O)C(C)=O < C[C@]12CCP[C@H]1[C@@H](O)O2 < CC(=O)CCP/C=C\O
0.0, 7.5 ± 0.6, 8.7 ± 0.6, 9.3 ± 0.6, 12.7 ± 0.6

C/N=C1/CCCC1(C)N < C=N/C(CCC)=C(/C)N < CCC/C(=N/C)C(C)=N < C=C(N)/C(CCC)=N\C < C=C(N)/C(=C\CC)NC
0.0, 7.9 ± 0.6, 9.1 ± 0.6, 12.1 ± 0.6, 13.4 ± 0.6

CC(=S)CCl < C[C@H]1S[C@H]1Cl ≈ C/C(S)=C\Cl
0.0, 1.8 ± 0.3, 1.8 ± 0.3

CCC(C=N)C(C)(C)F < CC/C(=C\N)C(C)(C)F < CCC(=C(C)C)C(N)F < C[C@H]1[C@H](N)[C@H]1C(C)(C)F < CCC([C]N)C(C)(C)F
0.0, 0.7 ± 0.6, 2.9 ± 0.6, 12.7 ± 0.6, 34.1 ± 0.6

C/C(=N/O)[C@]1(O)CC[C@@H]1N < CC(N=O)C(=O)CCCN < C[C@H](N=O)[C@]1(O)CC[C@@H]1N
0.0, 7.4 ± 0.7, 17.0 ± 0.7

C=C(CN)C(N)CC < CC[C@H](N)[C@]1(C)CN1 < CC[C@H](N)[C@@]1(C)CN1
0.0, 6.7 ± 0.6, 7.1 ± 0.6

O=NC1C=CS1 < C1=NO[S+]2[CH-]C12 < O/N=C1/[C@@H]2S[C@H]12 < O=N[C@H]1[C@@H]2S[C@H]12 < [O-]/N=C/C1C=[S+]1
0.0, 20.5 ± 0.5, 21.4 ± 0.4, 23.6 ± 0.4, 33.5 ± 2.0